Calculated reaction energies (gas phase, electronic energies; reactants and products apart; ±0.6 kcal/mol)

reaction, reaction energy (kcal/mol)
BrCBr.CCO>>Br.CCOCBr  -3.0
CC#CCBr.CCO>>CCO/C(C)=C/CBr  -30.4
CC#CCBr.CCO>>C/C=C(\CBr)OCC  -31.9
CC#CCBr.CCO>>CCOC(C)[C-]1C[Br+]1  41.8
CCO.O=C(O)CBr>>CCOC(=O)CBr.O  -5.0
CCO.O=C(O)CBr>>CCOC(O)(O)CBr  -4.2
CCO.O=C(O)CBr>>Br.CCOCC(=O)O  2.5
CCO.O=C(O)CBr>>O.O=C(CBr)CCO  5.2
CCBr.CCO>>Br.CCOCC  4.3
CCBr.CCO>>CC.CC(O)Br  -4.9
CCBr.CCO>>Br.CCCCO  -1.7